Computed reactant, transition state and product (gas phase, electronic energies; from a machine-learned potential, ±2 kcal/mol)

COC(=O)C1=CC(=O)OC1=O.[OH-] → CO/C([O-])=C1/C(=O)OC(=O)C1O (addition)

Reactant (Å):
O -0.16 -0.17 -2.54
C 0.34 0.23 -1.52
O 1.49 1.03 -1.58
C 1.91 1.37 -0.27
O 2.89 2.07 -0.12
C 0.99 0.76 0.62
C 0.03 0.06 -0.12
C -1.07 -0.71 0.38
O -1.91 -1.32 -0.25
O -1.10 -0.69 1.76
C -2.17 -1.43 2.31
H 1.06 0.85 1.69
H -2.13 -2.47 1.99
H -3.14 -1.02 2.01
H -2.05 -1.36 3.39
O 2.70 1.96 -4.02
H 2.29 1.64 -3.19

Transition state (Å), 3 kcal/mol above it:
O -0.48 0.38 -2.73
C 0.09 0.70 -1.72
O 1.19 1.57 -1.79
C 1.68 1.83 -0.48
O 2.59 2.62 -0.32
C 0.90 1.04 0.41
C -0.09 0.37 -0.32
C -1.12 -0.50 0.18
O -1.99 -1.07 -0.44
O -1.02 -0.62 1.55
C -2.02 -1.46 2.11
H 1.05 1.03 1.47
H -1.96 -2.47 1.71
H -3.02 -1.07 1.91
H -1.83 -1.47 3.18
O 3.33 -0.41 -2.03
H 2.69 0.31 -2.17

Product (Å), at -62 kcal/mol:
O -0.68 0.93 -2.89
C 0.01 1.00 -1.91
O 1.13 1.95 -1.96
C 1.75 1.97 -0.77
O 2.65 2.74 -0.52
C 1.19 0.88 0.15
C 0.04 0.39 -0.63
C -0.98 -0.47 -0.14
O -1.96 -0.93 -0.72
O -0.76 -0.78 1.19
C -1.72 -1.66 1.74
H 0.95 1.31 1.12
H -1.73 -2.62 1.22
H -2.72 -1.24 1.68
H -1.43 -1.80 2.78
O 2.22 -0.09 0.40
H 2.02 -0.81 -0.21

Changing bonds at start, saddle and product (Å; atoms numbered as listed): C6–O16 5.09, 3.74, 1.44